C=CCCS with 5 partners: lowest calculated barriers found (electronic energies, gas phase; relative to separate molecules; machine-learned potential, ±0.6 kcal/mol)

| partner | products | barrier (kcal/mol) | reaction energy (kcal/mol) |
|---|---|---|---|
| pyrrole | C=CCCSC1C=CCN1 | 43 | 5 |
| formic acid | CC(CCS)OC=O | 34 | -19 |
| nitrone | C=CCCSCN(C)O | 14 | -20 |
| 2-methoxybutadiene | COC1=CCC(CCS)CC1 | 27 | -44 |
| hydrogen cyanide | N=CC/C=C/CS | 35 | -10 |